Computed reactions, easiest found (gas phase, no zero-point energy; products apart; closed-shell steps only; from a machine-learned potential)

reaction, reaction energy, barrier (kcal/mol)
COCc1cc(-c2ccc(N)cc2)on1>>C.Nc1ccc(-c2cc(C=O)no2)cc1,-1.5 ± 1.1,90.8 ± 2.3